Calculated reactions (gas phase, electronic energies; relative to separate molecules; ±0.6 kcal/mol)

C1=[CH:2]C[CH:3]=C1.C[CH2:1]Cl>>C[C@H:1](Cl)[C@@H:2]1C=C[CH2:3]C1
broken C1–H4; formed C1–C2, H4–C3
barrier 53.3 kcal/mol, ΔE -21.2 kcal/mol

C1=[CH:2]C[CH:3]=C1.ClC[CH3:1]>>ClC[CH2:1][CH:2]1C=C[CH2:3]C1
broken C1–H4; formed C1–C2, H4–C3
barrier 56.4 kcal/mol, ΔE -18.6 kcal/mol

C1=C[CH:3]=[CH:4]C1.C[CH2:1][Cl:2]>>C[CH2:1][C@H:4]1CC=C[C@H:3]1[Cl:2]
broken C1–Cl2; formed C1–C4, Cl2–C3
barrier 69.8 kcal/mol, ΔE -20.9 kcal/mol

C1=C[CH:2]=[CH:3]C1.C[CH2:1]Cl>>C[CH:1](Cl)[CH:3]1CC=C[CH2:2]1
broken C1–H4; formed C1–C3, H4–C2
barrier 87.2 kcal/mol, ΔE -21.5 kcal/mol